Calculated relative energies of isomers, eV (gas phase, no zero-point energy; best shapes found; ±0.02 eV)

| isomer | energy |
|---|---|
| CC1=C(C)N=C(Br)CC1 | 0.00 |
| C=C(C)C(=C)/N=C(\C)Br | 0.85 |
| C=C(Br)/N=C(\C)C(=C)C | 0.94 |
| C=C(C)C1(C)CC(Br)=N1 | 1.12 |

| isomer | energy |
|---|---|
| N#CC1CNCC1=O | 0.00 |
| N#CC1=CNCC1O | 0.10 |
| N#C[C@@]12CNC[C@@H]1O2 | 0.94 |
| N#CC1([O-])CC=[NH+]C1 | 1.93 |
| N#C[C-]1CNCC=[O+]1 | 2.53 |
| C=NCC1[OH+][C-]1C#N | 4.02 |